Calculated reactions (gas phase, no zero-point energy; relative to separate molecules)

product, barrier (kcal/mol)

[N-]=[N+]=NC(=O)C[SiH3].c1ccoc1
O=C(C[SiH3])N1N=N[C@@H]2OC=C[C@@H]21	31.1 ± 0.8
[N-]=[N+]=N[C@@H]1OC=C[C@@H]1C(=O)C[SiH3]	58.6 ± 0.8

* * *

[N-]=[N+]=NC(=O)Cc1ccco1.c1ccoc1
O=C(Cc1ccco1)N1N=N[C@@H]2C=CO[C@@H]21	27.2 ± 1.1

* * *

CN(C)CC(=O)N=[N+]=[N-].NN
CN(C)C/C(O)=N/[N+](=[N-])NN	35.8 ± 0.8

* * *

C=CCCC(=O)N=[N+]=[N-].NN
C=CCC/C(O)=N/N=N\NN	28.2 ± 0.8
C=CCC/C([O-])=N/N=N\[NH2+]N	75.9 ± 2.2